Calculated relative energies of isomers, kJ/mol (gas phase, electronic energies; best shapes found; ±2 kJ/mol)

| isomer | energy |
|---|---|
| CC1=NC(C)(S)C(CCl)=C1 | 0 |
| CC1=CC(C)(CCl)C(S)=N1 | 0 |
| Cc1cc(CCl)c(C)n1S | 1 |
| CC1=CC(S)(CCl)C(C)=N1 | 9 |
| C=C1C=C(CCl)C(C)(S)N1 | 28 |
| CC1=[NH+]C(C)([S-])C(CCl)=C1 | 53 |

| isomer | energy |
|---|---|
| O=C1CN(CO)C(F)N1 | 0 |
| NC(F)N1COC(=O)C1 | 16 |
| NC(F)N1C=C(O)OC1 | 142 |
| NC(F)N(C=C=O)CO | 143 |

| isomer | energy |
|---|---|
| CSN(SC=O)C(C)=O | 0 |
| CS/N=C(\O)COC=S | 45 |
| C=C(O)N(SC)SC=O | 94 |

| isomer | energy |
|---|---|
| C=C(C=S)O[SiH3] | 0 |
| C=C(C=O)S[SiH3] | 3 |
| C=C1SC1O[SiH3] | 47 |
| O=CC(=S)C[SiH3] | 55 |
| [SiH3]O/C=C1\CS1 | 56 |
| [SiH3]OC1CC1=S | 107 |
| [SiH3]OCC1=CS1 | 160 |

| isomer | energy |
|---|---|
| N#CC1=CCBNC1 | 0 |
| N#CC1C=NBCC1 | 97 |
| B=NCC(C#N)C=C | 147 |
| N#CC12CCBN1C2 | 165 |
| BN1CC1(C#N)C=C | 234 |
| N=C=C1CCB=NC1 | 248 |
| N#CC12[CH-][NH+]1BCC2 | 343 |

| isomer | energy |
|---|---|
| C=C[C@H]1CP[C@@H]1C#N | 0 |
| C=CC(C)C(=P)C#N | 19 |
| C[C@H]1[C@H]2CP[C@@]12C#N | 22 |
| C=CC1CPC1=C=N | 107 |

| isomer | energy |
|---|---|
| BNCC(C)Cl | 0 |
| C/C=C/[NH2+][BH2-]Cl | 11 |
| C/C(Cl)=C/[BH2-][NH3+] | 74 |
| C[C@H](Cl)[C@H]1[BH2-][NH2+]1 | 103 |
| C[BH2-][NH2+]/C=C\Cl | 146 |

| isomer | energy |
|---|---|
| N=CN[C@H](N)[C@H](N)CS | 0 |
| N/C=N/[C@H](N)[C@H](N)CS | 6 |
| N=C(CS)C(N)NCN | 53 |

| isomer | energy |
|---|---|
| C=C=C(F)SC(=O)CC=O | 0 |
| C=C=C(F)SC(=O)OC=C | 15 |
| C=COC(=S)OCC#CF | 137 |

| isomer | energy |
|---|---|
| CC(C)=C(N)C(=O)C(C)O | 0 |
| CC(C)[C@]1(N)O[C@H](C)C1=O | 27 |
| C/C(O)=C(/[O-])C(=[NH2+])C(C)C | 35 |
| CC(C)=C(N)/C(O)=C(/C)O | 38 |
| C=C(C)/C(N)=C(\O)C(C)O | 54 |